Calculated reactions, lowest barriers found (gas phase, electronic energies; relative to the pair in contact; machine-learned potential, ±3 kJ/mol)

reaction, barrier, reaction energy (kJ/mol)
CC(=O)OP(=O)([O-])O.F >> CC(=O)OP([O-])(O)(O)F  179  156